Easiest reactions found, calculated (gas phase, electronic energies; reactants and products apart; closed-shell steps only; machine-learned potential)

{
  "reactant": "CCC(OC)O[SiH3]",
  "reactions_kj_mol": [
    {
      "product": "C/C=C\\OC.O[SiH3]",
      "reaction_energy": 82,
      "barrier": 238,
      "error": 2
    },
    {
      "product": "C/C=C/OC.O[SiH3]",
      "reaction_energy": 76,
      "barrier": 240,
      "error": 2
    },
    {
      "product": "CCC(=O)OC.[SiH4]",
      "reaction_energy": 95,
      "barrier": 256,
      "error": 2
    },
    {
      "product": "CCCOC.O=[SiH2]",
      "reaction_energy": 141,
      "barrier": 281,
      "error": 2
    },
    {
      "product": "CCC=O.CO[SiH3]",
      "reaction_energy": 53,
      "barrier": 338,
      "error": 2
    },
    {
      "product": "COCC(C)O[SiH3]",
      "reaction_energy": 21,
      "barrier": 458,
      "error": 2
    }
  ]
}


{
  "reactant": "CC(C)(O)CCC=O",
  "reactions_kj_mol": [
    {
      "product": "CC1(C)CCC(O)O1",
      "reaction_energy": -31,
      "barrier": 150,
      "error": 1
    },
    {
      "product": "CC(C)=CCC=O.O",
      "reaction_energy": 68,
      "barrier": 293,
      "error": 1,
      "type": "loss of water"
    },
    {
      "product": "CC(C)(O)C/C=C/O",
      "reaction_energy": 40,
      "barrier": 295,
      "error": 2,
      "type": "[1,3] hydrogen shift"
    },
    {
      "product": "C=C(C)CCC=O.O",
      "reaction_energy": 72,
      "barrier": 297,
      "error": 1,
      "type": "loss of water"
    },
    {
      "product": "CC(C)(O)C/C=C\\O",
      "reaction_energy": 23,
      "barrier": 315,
      "error": 2,
      "type": "[1,3] hydrogen shift"
    },
    {
      "product": "C.CC(=O)CCC=O",
      "reaction_energy": 31,
      "barrier": 371,
      "error": 2,
      "type": "loss of methane"
    },
    {
      "product": "CC(C)=O.CCC=O",
      "reaction_energy": 46,
      "barrier": 373,
      "error": 1,
      "type": "loss of acetone"
    }
  ]
}


{
  "reactant": "CC1CCC(N)=C=C1N",
  "reactions_kj_mol": [
    {
      "product": "CC1CCC(=N)C=C1N",
      "reaction_energy": -165,
      "barrier": 113,
      "error": 3,
      "type": "[1,3] hydrogen shift"
    },
    {
      "product": "C=CC(C)C(N)=C=CN",
      "reaction_energy": 31,
      "barrier": 292,
      "error": 3
    },
    {
      "product": "CC1=C([NH3+])[C-]=C(N)CC1",
      "reaction_energy": 165,
      "barrier": 303,
      "error": 3,
      "type": "[1,3] hydrogen shift"
    },
    {
      "product": "CC1CC=C(N)[C-]=C1[NH3+]",
      "reaction_energy": 150,
      "barrier": 338,
      "error": 3,
      "type": "[1,5] hydrogen shift"
    },
    {
      "product": "CCC(C)C(N)=C=C=N",
      "reaction_energy": 9,
      "barrier": 357,
      "error": 3
    }
  ]
}


{
  "reactant": "CC#C/C=C(C)\\N=C(\\Br)CF",
  "reactions_kj_mol": [
    {
      "product": "CC1=C=CC(C)=NC1(Br)CF",
      "reaction_energy": 41,
      "barrier": 143,
      "error": 3,
      "type": "ring closure (ring of 6)"
    }
  ]
}


{
  "reactant": "N=C1CSCS1.O[C@@H]1OP[C@H]1F",
  "reactions_kj_mol": [
    {
      "product": "O[C@@H]1OP(N[C@@H]2CSCS2)[C@H]1F",
      "reaction_energy": -126,
      "barrier": 201,
      "error": 4,
      "type": "addition"
    }
  ]
}


{
  "reactant": "C=C1[C@@H](O)C(C)=CP(O)[C@@H]1Cl",
  "reactions_kj_mol": [
    {
      "product": "C=C(C)[C@H](O)C(=C)[C@@H](Cl)P=O",
      "reaction_energy": 71,
      "barrier": 250,
      "error": 3
    },
    {
      "product": "C=C(CCl)C(O)/C(C)=C\\P=O",
      "reaction_energy": 66,
      "barrier": 316,
      "error": 3
    },
    {
      "product": "C=C(C=O)C(Cl)P(O)/C=C/C",
      "reaction_energy": 38,
      "barrier": 385,
      "error": 3
    },
    {
      "product": "C=CC(Cl)P(O)/C=C(/C)C=O",
      "reaction_energy": 46,
      "barrier": 400,
      "error": 3
    }
  ]
}